Computed reactant, transition state and product (gas phase, no zero-point energy; ±0.5 kcal/mol)

C=N[C@@]1(N)N[C@H]1C → C=CN/C(N)=N\C

Reactant (Å):
C 2.093 -0.449 -0.025
N 1.360 0.588 -0.001
C 0.036 0.494 -0.554
N -0.316 1.587 -1.410
N -0.479 -0.814 -0.945
C -1.069 -0.110 0.220
C -0.893 -0.762 1.556
H 3.095 -0.377 0.382
H 1.749 -1.397 -0.437
H -0.281 2.447 -0.878
H 0.387 1.677 -2.135
H -1.073 -0.684 -1.755
H -2.029 0.363 0.046
H 0.109 -1.173 1.662
H -1.060 -0.044 2.359
H -1.608 -1.575 1.668

Transition state (Å), 36.6 kcal/mol above it:
C 1.652 -0.471 0.632
N 1.277 0.619 -0.048
C 0.213 0.567 -0.829
N -0.176 1.730 -1.508
N -0.567 -0.593 -1.044
C -1.206 -0.229 0.205
C -0.816 -0.939 1.354
H 2.513 -0.346 1.277
H 1.510 -1.459 0.196
H 0.495 2.467 -1.347
H -0.304 1.578 -2.498
H -1.179 -0.493 -1.844
H -1.820 0.661 0.228
H 0.434 -0.670 1.460
H -1.293 -0.635 2.279
H -0.711 -2.013 1.238

Product (Å), at -18.0 kcal/mol:
C 1.666 0.369 1.166
N 1.337 1.125 -0.026
C 0.475 0.683 -0.849
N 0.386 1.230 -2.127
N -0.403 -0.384 -0.681
C -1.095 -0.648 0.493
C -1.935 -1.671 0.670
H 2.740 0.438 1.323
H 1.390 -0.687 1.109
H 1.024 2.004 -2.226
H -0.553 1.469 -2.407
H -0.702 -0.851 -1.519
H -0.920 0.072 1.278
H 1.186 0.800 2.046
H -2.456 -1.775 1.606
H -2.118 -2.404 -0.104

Bond lengths, start to saddle to product (Å; atoms in order): C3–C6 1.48, 1.93, 2.46; C7–H14 1.09, 1.28, 4.21; C1–H14 2.70, 1.49, 1.09